Computed barriers for different R in [R]CN=C=O with hydrogen bromide (addition) (gas phase, no zero-point energy; relative to separate molecules; lowest routes found; machine-learned potential, ±0.6 kcal/mol)

R = acetoxy: Br.CC(=O)OCN=C=O → CC(=O)OC/N=C(/O)Br

barrier, kcal/mol
Br.O=C=NCC1CC1 → O/C(Br)=N/CC1CC1: 23
Br.O=C=NCC1CO1 → O/C(Br)=N/CC1CO1: 25
Br.CN(C)CN=C=O → CN(C)C/N=C(/O)Br: 21
Br.O=C=NCc1ccccc1 → O/C(Br)=N/Cc1ccccc1: 22
Br.O=C=NCc1ccncc1 → O/C(Br)=N/Cc1ccncc1: 25
Br.COCN=C=O → COC/N=C(/O)Br: 25
Br.CC(=O)OCN=C=O → CC(=O)OC/N=C(/O)Br: 26
Br.CC(C)(C)CN=C=O → CC(C)(C)C/N=C(/O)Br: 23
Br.CN=C=O → C/N=C(/O)Br: 22
Br.NC(=O)CN=C=O → NC(=O)C/N=C(/O)Br: 22
Br.CS(=O)CN=C=O → CS(=O)C/N=C(/O)Br: 28
Br.CC(C)CN=C=O → CC(C)C/N=C(/O)Br: 22
Br.O=C=NCc1ccco1 → O/C(Br)=N/Cc1ccco1: 24
Br.C=CCN=C=O → C=CC/N=C(/O)Br: 23
Br.O=C=NCCO → OCC/N=C(/O)Br: 24
Br.O=C=NCC(F)F → O/C(Br)=N/CC(F)F: 25
Br.O=C=NCCl → O/C(Br)=N/CCl: 27
Br.O=C=NCC(F)(F)F → O/C(Br)=N/CC(F)(F)F: 26